Partners for C[Si](C)(Cl)CB(O)O: lowest calculated barriers found (gas phase, no zero-point energy; reactants and products apart; closed-shell steps only)

| partner | products | barrier (kcal/mol) | reaction energy (kcal/mol) |
|---|---|---|---|
| boron trifluoride | C[Si](C)(Cl)CB(F)F.OB(O)F | 36 ± 1 | 0 ± 1 |
| hydrogen chloride | C[Si](C)(Cl)CB(O)Cl.O | 18 ± 1 | 9 ± 1 |
| hydrogen bromide | C.C[Si](Cl)(Br)CB(O)O | 37 ± 1 | -22 ± 1 |
| 1,3-butadiene | C/C=C\CC[Si](C)(Cl)CB(O)O | 58 ± 2 | -16 ± 1 |
| hydroxylamine | C.C[Si](Cl)(CB(O)O)ON | 48 ± 1 | -22 ± 1 |
| phosphine | C[Si](C)(CB(O)O)[PH3]Cl | 40 ± 1 | 30 ± 1 |